Calculated reactions, lowest barriers found (electronic energies, gas phase; reactants and products apart)

**CO.O=C1C=C(O)C(=O)O1**
1. COC1(O)C=C(O)C(=O)O1; barrier 1.71 ± 0.02 eV; reaction energy -0.15 ± 0.02 eV
2. COC1(O)CC(=O)OC1=O; barrier 2.00 ± 0.02 eV; reaction energy -0.60 ± 0.02 eV
3. CO.O=C=CC(=O)OC=O; barrier 2.60 ± 0.02 eV; reaction energy 0.91 ± 0.02 eV
**C=C/C(C)=C\NC(Cl)SC**
1. C/C=C(C)\C=N\C(Cl)SC; barrier 1.42 ± 0.03 eV; reaction energy -0.17 ± 0.03 eV
**C/N=C(/C)c1c[nH]cn1**
1. C=N/C(C)=C1\CNC=N1; barrier 1.92 ± 0.03 eV; reaction energy 0.74 ± 0.03 eV
2. C=N/C(C)=C1/CNC=N1; barrier 3.12 ± 0.03 eV; reaction energy 0.96 ± 0.03 eV
**CC/C(C)=C(/S)CCF**
1. CCC(C)C(=S)CCF; barrier 2.03 ± 0.03 eV; reaction energy -0.06 ± 0.03 eV
2. C=C(CC)C(=S)CCF.[H][H]; barrier 2.45 ± 0.03 eV; reaction energy 1.40 ± 0.03 eV
3. C=C/C(S)=C(/C)CC.F; barrier 2.73 ± 0.03 eV; reaction energy 0.44 ± 0.03 eV
**CC(=O)NC1=CC(=O)OC1=O**
1. CC(=O)/N=C(\C=C=O)C(=O)O; barrier 1.54 ± 0.03 eV; reaction energy 1.17 ± 0.03 eV
2. C/C(O)=N\C1=CC(=O)OC1=O; barrier 2.05 ± 0.03 eV; reaction energy 0.60 ± 0.03 eV
3. C=C=O.N=C1CC(=O)OC1=O; barrier 3.58 ± 0.03 eV; reaction energy 2.03 ± 0.03 eV
4. C.O=C=NC1=CC(=O)OC1=O; barrier 3.86 ± 0.03 eV; reaction energy 0.90 ± 0.03 eV
5. CC(=O)/N=C1/CC(=O)OC1=O; barrier 4.02 ± 0.03 eV; reaction energy 0.80 ± 0.03 eV
**CO.O.O=C1C=C(Cl)C(=O)O1**
1. COC1(O)OC(=O)C=C1Cl.O; barrier 1.23 ± 0.03 eV; reaction energy -0.38 ± 0.03 eV
**B.O=C1C=C(CCO)C(=O)O1**
1. BOC(=O)/C(=C\C=O)CCO; barrier 0.54 ± 0.03 eV; reaction energy -1.36 ± 0.03 eV
**Cl.O=C1C=C(C(=O)O)C(=O)O1**
1. O=C1OC(=O)C(Cl)C1=C(O)O; barrier 0.81 ± 0.03 eV; reaction energy -0.27 ± 0.03 eV
2. O=C1C=C(C(=O)O)C(O)(Cl)O1; barrier 1.14 ± 0.03 eV; reaction energy 0.06 ± 0.03 eV
3. O=C(O)/C=C(/C(=O)O)C(=O)Cl; barrier 1.59 ± 0.03 eV; reaction energy 0.01 ± 0.03 eV
4. O=C(Cl)C=C(C(=O)O)C(=O)O; barrier 1.63 ± 0.03 eV; reaction energy 0.10 ± 0.03 eV
5. O=C1CC(Cl)(C(=O)O)C(=O)O1; barrier 2.34 ± 0.03 eV; reaction energy -0.42 ± 0.03 eV
**C[Si](C)(C)C1=CC(=O)OC1=O.O=[O+][O-]**
1. C[Si](C)(C)[C@@]12OOO[C@@H]1C(=O)OC2=O; barrier 0.23 ± 0.04 eV; reaction energy -1.95 ± 0.04 eV
**CC(=O)O.NCC1=CC(=O)OC1=O**
1. CC(=O)O[C@@H]1C(=O)OC(=O)[C@H]1CN; barrier 1.60 ± 0.04 eV; reaction energy -0.42 ± 0.04 eV
2. CC(=O)NCC1=CC(=O)OC1=O.O; barrier 1.70 ± 0.04 eV; reaction energy -0.20 ± 0.04 eV
3. C=C(O)OC1(O)OC(=O)C=C1CN; barrier 1.92 ± 0.04 eV; reaction energy 1.17 ± 0.04 eV
4. C=C(O)O[C@@H]1C(=O)OC(=O)[C@H]1CN; barrier 2.33 ± 0.04 eV; reaction energy 0.79 ± 0.04 eV
**NN.O=C1C=C(B(O)O)C(=O)O1**
1. NNC1(O)OC(=O)C=C1B(O)O; barrier 1.41 ± 0.04 eV; reaction energy -0.40 ± 0.04 eV
2. NNC(=O)/C=C(/B(O)O)C(=O)O; barrier 1.51 ± 0.04 eV; reaction energy -0.42 ± 0.04 eV
3. NNC1(B(O)O)C=C(O)OC1=O; barrier 3.25 ± 0.04 eV; reaction energy 0.38 ± 0.04 eV
**Br.O=C1C=C(CCl)C(=O)O1**
1. O=C1OC(O)(Br)C=C1CCl; barrier 0.91 ± 0.03 eV; reaction energy -0.01 ± 0.03 eV
2. O=C1CC(Br)(CCl)C(=O)O1; barrier 1.85 ± 0.03 eV; reaction energy -0.67 ± 0.03 eV